Lowest calculated barriers found (gas phase, no zero-point energy; products apart; ±0.6 kcal/mol)

From CC[C@@H](C)O[C@@H](S)OC

| product | barrier (kcal/mol) | reaction energy (kcal/mol) |
|---|---|---|
| CCC(C)OC=S.CO | 37.1 | 5.0 |
| CCC(C)O.COC=S | 37.1 | 4.0 |
| C=CCC.COC(O)S | 68.5 | 16.0 |